Lowest calculated barriers found (gas phase, electronic energies)

reactant: CC12CN(C1)C2O
product: C=NC/C(C)=C/O
barrier: 1.80 ± 0.09 eV
reaction energy: -1.35 ± 0.02 eV

reactant: CC12CN(C1)C2O
product: CC1CN(C=O)C1
barrier: 2.28 ± 0.02 eV
reaction energy: -1.99 ± 0.02 eV

reactant: CC12CN(C1)C2O
product: CC1(C=O)CNC1
barrier: 2.60 ± 0.02 eV
reaction energy: -1.39 ± 0.02 eV